Calculated reactions (electronic energies, gas phase; closed-shell steps only)

Start: CC1=CC(S)C=CO1
- CC1=C[C@H]2S[C@H]2CO1: barrier 266 ± 2 kJ/mol
- C[C@H]1OC=C[C@@H]2S[C@H]12: barrier 272 ± 3 kJ/mol
- C[C@]12C=C(S)C[C@H]1O2: barrier 335 ± 2 kJ/mol
- C=C1OC[C@H]2[C@@H](S)[C@@H]12: barrier 367 ± 3 kJ/mol
- C=C=CC(S)/C=C\O: barrier 370 ± 2 kJ/mol
- C=C1OC[C@H]2[C@H](S)[C@@H]12: barrier 377 ± 3 kJ/mol
- CC1=CC(/C=C\S)O1: barrier 404 ± 9 kJ/mol  ([1,3] shift of a group)
- C/C=C/C(S)=C\C=O: barrier 445 ± 2 kJ/mol